Calculated reaction path (gas phase, no zero-point energy; ±0.7 kcal/mol)

C=C[C@@H]1CON(/C=N/C)[C@@H]1C → C=C[C@H](C=O)[C@@H](C)/N=C\NC

Reactant (Å):
C 1.38 -0.47 3.14
C 1.17 -1.22 2.06
C 1.06 -0.73 0.64
C 1.50 0.71 0.43
O 0.31 1.48 0.58
N -0.65 0.74 -0.16
C -0.66 1.17 -1.49
N -1.02 0.42 -2.45
C -1.12 1.05 -3.75
C -0.41 -0.69 0.10
C -1.47 -1.24 1.03
H 1.44 -0.92 4.12
H 1.50 0.60 3.09
H 1.03 -2.29 2.19
H 1.65 -1.40 0.01
H 1.90 0.85 -0.59
H 2.22 1.07 1.15
H -0.41 2.23 -1.59
H -2.16 1.01 -4.09
H -0.53 0.49 -4.47
H -0.79 2.09 -3.76
H -0.47 -1.19 -0.87
H -2.45 -1.15 0.55
H -1.49 -0.69 1.96
H -1.29 -2.29 1.25

Transition state (Å), 45.2 kcal/mol above it:
C 1.39 -0.36 2.86
C 0.94 -1.19 1.92
C 0.67 -0.85 0.48
C 1.18 0.50 0.07
O 0.45 1.45 0.61
N -1.27 0.68 -0.08
C -1.01 1.17 -1.29
N -0.19 0.56 -2.12
C 0.19 1.32 -3.31
C -0.87 -0.73 0.14
C -1.79 -1.31 1.20
H 1.55 -0.71 3.87
H 1.57 0.68 2.65
H 0.74 -2.22 2.20
H 1.10 -1.63 -0.15
H 0.94 0.50 -1.15
H 2.25 0.73 0.00
H -1.37 2.18 -1.49
H -0.53 1.10 -4.10
H 1.17 0.98 -3.65
H 0.21 2.39 -3.14
H -1.01 -1.25 -0.81
H -2.82 -1.23 0.87
H -1.68 -0.77 2.13
H -1.56 -2.36 1.36

Product (Å), at -29.4 kcal/mol:
C 0.36 0.48 3.02
C 0.65 -0.70 2.46
C 0.97 -0.92 1.01
C 1.97 0.04 0.41
O 2.46 1.00 0.93
N -0.89 0.37 0.07
C -0.80 1.13 -0.95
N -0.13 0.93 -2.14
C -0.42 1.76 -3.29
C -0.27 -0.93 0.08
C -1.30 -1.96 0.54
H 0.13 0.54 4.07
H 0.34 1.39 2.44
H 0.65 -1.58 3.09
H 1.42 -1.91 0.90
H 0.18 -0.00 -2.34
H 2.25 -0.23 -0.63
H -1.27 2.11 -0.90
H -1.28 1.40 -3.86
H 0.44 1.81 -3.94
H -0.64 2.77 -2.94
H 0.10 -1.25 -0.91
H -2.13 -1.99 -0.16
H -1.68 -1.68 1.52
H -0.85 -2.95 0.60

Changing bonds at start, saddle and product (Å; atoms numbered as listed): C4–H16 1.09, 1.24, 3.28; O5–N6 1.42, 2.00, 3.52; N8–H16 3.49, 1.49, 1.00


CC/C(Cl)=C(/NC)OC → CCC(C)(Cl)C(=O)NC ([1,3] shift of a group)

Reactant (Å):
C -0.18 1.82 2.46
C -0.36 0.37 2.02
C 0.58 -0.03 0.94
Cl 2.26 -0.12 1.40
C 0.25 -0.33 -0.33
N 1.09 -0.85 -1.30
C 1.12 -0.15 -2.58
O -1.04 -0.13 -0.73
C -1.71 -1.34 -1.11
H 0.84 2.00 2.81
H -0.86 2.07 3.28
H -0.38 2.50 1.63
H -0.21 -0.29 2.88
H -1.37 0.22 1.66
H 2.02 -1.00 -0.92
H 1.45 0.88 -2.49
H 1.78 -0.69 -3.25
H 0.12 -0.15 -3.01
H -2.70 -1.05 -1.42
H -1.77 -2.01 -0.25
H -1.19 -1.84 -1.92

Transition state (Å), 60.0 kcal/mol above it:
C 0.24 1.40 2.21
C -0.45 0.12 1.72
C 0.29 -0.64 0.65
Cl 1.98 -0.96 1.08
C 0.10 -0.21 -0.70
N 1.08 0.33 -1.44
C 0.96 0.59 -2.86
O -1.05 -0.37 -1.21
C -1.71 -1.80 -0.04
H 1.20 1.18 2.66
H -0.38 1.90 2.96
H 0.39 2.09 1.38
H -0.62 -0.55 2.57
H -1.43 0.37 1.32
H 1.94 0.52 -0.96
H 0.71 1.63 -3.06
H 1.90 0.34 -3.35
H 0.17 -0.04 -3.25
H -2.65 -1.56 -0.51
H -1.76 -1.82 1.04
H -1.17 -2.62 -0.47

Product (Å), at -41.0 kcal/mol:
C -0.18 1.58 1.67
C -0.83 0.21 1.57
C -0.14 -0.74 0.60
Cl 1.53 -1.09 1.22
C -0.12 -0.11 -0.79
N 1.06 0.09 -1.40
C 1.12 0.71 -2.70
O -1.19 0.19 -1.30
C -0.88 -2.07 0.52
H 0.85 1.50 2.04
H -0.74 2.21 2.37
H -0.16 2.08 0.71
H -0.87 -0.27 2.55
H -1.86 0.32 1.21
H 1.91 -0.14 -0.90
H 0.87 1.77 -2.65
H 2.12 0.60 -3.10
H 0.41 0.23 -3.37
H -1.87 -1.90 0.12
H -0.95 -2.51 1.52
H -0.35 -2.77 -0.13

Changing bonds at start, saddle and product (Å; atoms numbered as listed): O8–C9 1.43, 1.97, 2.93; C3–C9 3.34, 2.41, 1.52